Easiest reactions found, calculated (electronic energies, gas phase; reactants and products apart; closed-shell steps only; from a machine-learned potential)

# CC(=O)OC/C=C\c1ccc(C(F)(F)F)cc1

| product | barrier (kcal/mol) | reaction energy (kcal/mol) | kind |
|---|---|---|---|
| C=C/C=C1/C=CC(C(F)(F)F)=CC1OC(C)=O | 69.2 ± 1.2 | +25.3 ± 1.2 | [1,5] shift of a group |

# CC(=O)CC=O.O=[O+][O-]

| product | barrier (kcal/mol) | reaction energy (kcal/mol) | kind |
|---|---|---|---|
| CC(=O)CC(=O)OOO | 15.6 ± 2.0 | -64.5 ± 0.4 | addition |
| CC(=O)C(C=O)OOO | 23.9 ± 2.0 | -43.7 ± 0.4 | addition |

# CCOC/C(=N/C)SNC

| product | barrier (kcal/mol) | reaction energy (kcal/mol) | kind |
|---|---|---|---|
| CCOC/C(=N/C)[NH+](C)[S-] | 47.0 ± 0.8 | +17.2 ± 0.7 | [1,2] shift of a group |
| C=NC(=S)COCC.CN | 51.1 ± 0.7 | +11.6 ± 0.7 | loss of methylamine |
| C/N=[C-]\[S+]=N\C.CCOC | 88.8 ± 0.7 | +63.3 ± 0.7 |  |

# C/C=C(\Cl)C(O)=C=CN

| product | barrier (kcal/mol) | reaction energy (kcal/mol) | kind |
|---|---|---|---|
| C/C=C(\Cl)C([O-])=C=C[NH3+] | 33.7 ± 0.6 | +31.0 ± 0.6 | [1,5] hydrogen shift |
| CCC1(Cl)C(O)=C1C=N | 48.9 ± 0.6 | +13.0 ± 0.6 |  |
| CCC1(Cl)C(=O)/C1=C/N | 56.3 ± 0.6 | +2.1 ± 0.6 |  |
| C/C=C(Cl)/C(O)=C\C=N | 69.7 ± 0.7 | -16.8 ± 0.6 | [1,3] hydrogen shift |

# C#[N+][O-].NCC=O

| product | barrier (kcal/mol) | reaction energy (kcal/mol) | kind |
|---|---|---|---|
| NCC1OC=NO1 | 13.8 ± 0.5 | -37.2 ± 0.5 | [3+2] cycloaddition |
| O=CCN/C=N\O | 17.0 ± 0.5 | -34.3 ± 0.5 | addition |
| NCC(=O)/C=N\O | 34.5 ± 0.5 | -35.5 ± 0.5 | addition |
| NCC=O.[C-]#[N+]O | 40.8 ± 0.5 | +14.7 ± 0.5 | hydrogen shift, carried by another molecule |

# CC(=O)c1ccccc1

| product | barrier (kcal/mol) | reaction energy (kcal/mol) | kind |
|---|---|---|---|
| C=C(O)c1ccccc1 | 67.0 ± 0.4 | +12.3 ± 0.4 | [1,3] hydrogen shift |
| CC1=C2C=CC=CC2O1 | 69.6 ± 0.4 | +62.8 ± 0.5 | ring closure (ring of 4) |
| C=C=O.c1ccccc1 | 86.5 ± 0.5 | +30.9 ± 0.4 | loss of ketene |
| O=C1CC12C=CCC=C2 | 102.1 ± 0.4 | +60.9 ± 0.4 |  |
| Cc1ccccc1.[C-]#[O+] | 116.3 ± 2.0 | +7.6 ± 0.4 | loss of carbon monoxide |